Calculated reactions, lowest barriers found (gas phase, electronic energies; relative to separate molecules; from a machine-learned potential)

N#CCCS.c1ccoc1

| product | barrier (kJ/mol) | reaction energy (kJ/mol) | kind |
|---|---|---|---|
| SCCC1=N[C@@H]2C=C[C@H]1O2 | 149 ± 3 | 63 ± 3 | [4+2] cycloaddition |
| N#CCCSC1CC=CO1 | 201 ± 3 | -26 ± 3 | addition |
| SCC=C=NC1C=COC1 | 212 ± 3 | 106 ± 3 | addition |
| N#CC[C@@H](S)[C@@H]1C=CCO1 | 276 ± 3 | -20 ± 3 | addition |
| N=C(CCS)c1ccoc1 | 379 ± 3 | -36 ± 3 | addition |

COP(C)C=O.S=CC1NS1

| product | barrier (kJ/mol) | reaction energy (kJ/mol) | kind |
|---|---|---|---|
| COP(C)[NH+](C=O)C([S-])C=S | 90 ± 3 | -112 ± 3 |  |

C=C(C)CN=[N+]=[N-].C=CC=C

| product | barrier (kJ/mol) | reaction energy (kJ/mol) | kind |
|---|---|---|---|
| C=CC1CN(CC(=C)C)N=N1 | 87 ± 3 | -100 ± 3 | [3+2] cycloaddition |
| C=CC1CN1/N=N/CC(=C)C | 137 ± 3 | 35 ± 3 | [2+1] cycloaddition |
| C=C(C)C(C/C=C\C)N=[N+]=[N-] | 179 ± 9 | -100 ± 3 | addition |

COc1ccc(CS)cc1.Cl

| product | barrier (kJ/mol) | reaction energy (kJ/mol) | kind |
|---|---|---|---|
| COC1(Cl)C=CC(CS)=CC1 | 143 ± 3 | 55 ± 3 | addition |
| COC1=C[C@@H](Cl)[C@H](CS)C=C1 | 169 ± 3 | 54 ± 3 | addition |
| COC1=CC=C(CS)C(Cl)C1 | 169 ± 3 | 41 ± 3 | addition |
| COC1=CC=C(CS)CC1Cl | 199 ± 3 | 44 ± 3 | addition |
| CO[C@@H]1C=CC(CS)=C[C@H]1Cl | 227 ± 3 | 83 ± 3 | addition |